Calculated reaction energies (gas phase, no zero-point energy; relative to separate molecules; ±3 kJ/mol)

{
 "reactant": "N#CCC1CO1.c1ccoc1",
 "reactions_kj_mol": [
  {
   "product": "C1=C[C@H]2O[C@@H]1N=C2C[C@H]1CO1",
   "reaction_energy": 58,
   "type": "[4+2] cycloaddition"
  },
  {
   "product": "C(=C[C@H]1CO1)=N[C@@H]1CC=CO1",
   "reaction_energy": 86,
   "type": "addition"
  },
  {
   "product": "N#CCC(O)Cc1ccco1",
   "reaction_energy": -174
  },
  {
   "product": "N#CC[C@H]1O[C@H]1[C@H]1C=CCO1",
   "reaction_energy": -23,
   "type": "addition"
  },
  {
   "product": "N#CC[C@]1([C@H]2C=CCO2)CO1",
   "reaction_energy": -30,
   "type": "addition"
  },
  {
   "product": "N=C(C[C@H]1CO1)[C@@H]1[C]OC=C1",
   "reaction_energy": 210,
   "type": "addition"
  }
 ]
}